Calculated reactions, lowest barriers found (electronic energies, gas phase; closed-shell steps only; from a machine-learned potential)

Reactant: CC1CNCNS1
Product: C=NSC(C)CN
Barrier: 55 ± 1 kcal/mol
Reaction energy: +13 ± 1 kcal/mol

Reactant: CC1CNCNS1
Product: C=NCC(C)SN
Barrier: 67 ± 1 kcal/mol
Reaction energy: +13 ± 1 kcal/mol

Reactant: CC1CNCNS1
Product: C[C-]1C[NH2+]CNS1
Barrier: 71 ± 1 kcal/mol
Reaction energy: +65 ± 1 kcal/mol

Reactant: CC1CNCNS1
Product: C/C=C/NCNS
Barrier: 85 ± 2 kcal/mol
Reaction energy: +18 ± 1 kcal/mol

Reactant: CC1CNCNS1
Product: C=NCNSCC
Barrier: 112 ± 1 kcal/mol
Reaction energy: +18 ± 1 kcal/mol


Reactant: C#CC1=CC(C)(N=S)N1N
Product: C#CC(/C=C(/C)N=S)=N\N
Barrier: 3 ± 2 kcal/mol
Reaction energy: -29 ± 2 kcal/mol

Reactant: C#CC1=CC(C)(N=S)N1N
Product: C#CC1=CC2(C)NSNN12
Barrier: 35 ± 2 kcal/mol
Reaction energy: -27 ± 2 kcal/mol

Reactant: C#CC1=CC(C)(N=S)N1N
Product: C=C=C=CC(C)(N=N)N=S
Barrier: 52 ± 2 kcal/mol
Reaction energy: -2 ± 2 kcal/mol